Loss of ethanol, calculated (electronic energies, gas phase; products apart; closed-shell steps only; ±2 kJ/mol)

(barrier, reaction energy; kJ/mol)
- CCO[C@@H](C)[C@@H](C)N → C/C=C(/C)N.CCO: 310, +50
- CCOC(C)(S)CN → CC(=S)CN.CCO: 159, +71
- CCOC(C)(S)CN → C/C(S)=C/N.CCO: 283, +53
- CCOC(C)(S)CN → C=C(S)CN.CCO: 303, +80
- CCOC(CC)NN → CC/C=[NH+]/[NH-].CCO: 203, +138
- C=C(C)OCC(C)OCC → C=CCOC(=C)C.CCO: 314, +82
- CN[C@@](O)(C(C)=N)[C@H](C)O → CCO.CNC(=O)C(C)=N: 334, +3
- CCO[C@@H](C)[C@@H](C)N → C=CC(C)N.CCO: 292, +81